Loss of hydrogen chloride, calculated (gas phase, electronic energies; products apart; closed-shell steps only)

barrier, reaction energy in kcal/mol
CCC1(Cl)OCNCC(=S)O1>>C=NCC(=S)OC(=O)CC.Cl  18.5 ± 0.8  8.8 ± 0.8
NNC(Cl)(NS)OF>>Cl.N/N=C(\NS)OF  18.6 ± 0.6  13.0 ± 0.6
CC(Cl)(Cl)OCOCON>>C=C(Cl)OCOCON.Cl  43.2 ± 0.7  20.4 ± 0.7
CC(Cl)(C#CN)N=O>>C=C(C#CN)N=O.Cl  48.0 ± 2.1  12.7 ± 0.6
CC[SiH2]C(O)C(=S)Cl>>CC[SiH2]C(O)=C=S.Cl  48.6 ± 0.6  24.4 ± 0.6
FSN1B(S)CCC1Cl>>Cl.FSN1C=CCB1S  49.3 ± 0.7  18.1 ± 0.6
CC[SiH2]C(O)C(=S)Cl>>CC[SiH2]C1OC1=S.Cl  51.3 ± 0.6  28.4 ± 0.6
CCN/C(Br)=C(\O)Cl>>CCNC(Br)=C=O.Cl  57.9 ± 0.6  21.0 ± 0.6
CSC(=C(Cl)Cl)C(C)N>>CSC1=C(Cl)NC1C.Cl  59.6 ± 0.7  21.4 ± 0.6
C/N=C(\C=O)C(C)Cl>>C=N/C(C=O)=C\C.Cl  61.5 ± 0.6  11.0 ± 0.6
CCC1(Cl)NO1>>C/C=C1\NO1.Cl  61.7 ± 0.5  29.7 ± 0.4
CS[C@@H]1PC(=S)C(=O)[C@]1(C)Cl>>C=C1C(=O)C(=S)PC1SC.Cl  63.7 ± 0.8  14.8 ± 0.8